[2+2] cycloaddition, calculated reaction energy (gas phase, electronic energies; relative to separate molecules; closed-shell steps only; from a machine-learned potential, ±0.8 kcal/mol)

(reaction energy; kcal/mol)
S=C=C=CCl.SC=C=C1CC1>>SC1SC(=C=CCl)C1=C1CC1  -39.7
S=C=C=CCl.SC=C=C1CC1>>S/C=C1\C(=C=CCl)SC12CC2  -49.9
BrC1C=CC1.CO/N=C(\C)Br>>CON1[C@H]2C[C@H](Br)[C@H]2[C@]1(C)Br  -14.0
CC(O)C(=O)Br.O=CC1C=C1>>C[C@H](O)[C@@]1(Br)O[C@H]2[C@H](C=O)[C@H]21  -16.4